Calculated reaction energies (gas phase, electronic energies; reactants and products apart; closed-shell steps only; from a machine-learned potential)

{"reactant": "F/C=N\\OF.N=C(O)CCS", "reactions_kcal_mol": [{"product": "F.O=NC(F)NC(=O)CCS", "reaction_energy": -81.1, "error": 0.8}]}

{"reactant": "C[C@@]1(NN)C[C@@H]1Cl", "reactions_kcal_mol": [{"product": "C=C/C(C)=N/N.Cl", "reaction_energy": -6.2, "error": 0.5, "type": "loss of hydrogen chloride"}, {"product": "C/C(=C/Cl)CNN", "reaction_energy": -6.6, "error": 0.5}]}

{"reactant": "C=C1CCC1(C)N", "reactions_kcal_mol": [{"product": "C=C(C)N.C=C=C", "reaction_energy": 28.4, "error": 0.5, "type": "retro-[2+2] cycloaddition"}, {"product": "C=C1CCC1=C.N", "reaction_energy": 18.1, "error": 0.5, "type": "loss of ammonia"}]}

{"reactant": "C=C1[C@@H]2C[C@@]1(C)CC2=O", "reactions_kcal_mol": [{"product": "C#CC1(C)CC=C(O)C1", "reaction_energy": 13.2, "error": 0.4}, {"product": "C=C1CC(=O)C(C)C1=C", "reaction_energy": -12.8, "error": 0.4}, {"product": "C#CC1(C)CCC(=O)C1", "reaction_energy": 0.9, "error": 0.4}]}